Calculated reaction path (gas phase, no zero-point energy; machine-learned potential, ±0.6 kcal/mol)

CCC/C=C\NCN → C=N.CCCCC=N

22
reactant, positions in Å
C -1.03 2.55 1.33
C -1.05 1.83 -0.01
C 0.35 1.56 -0.57
C 1.16 0.63 0.29
C 1.35 -0.67 0.04
N 0.89 -1.38 -1.07
C 0.59 -2.79 -0.87
N -0.56 -3.13 -0.06
H -2.04 2.76 1.68
H -0.53 1.94 2.09
H -0.49 3.49 1.25
H -1.58 0.88 0.09
H -1.61 2.43 -0.74
H 0.87 2.52 -0.66
H 0.27 1.17 -1.58
H 1.65 1.04 1.16
H 1.96 -1.26 0.71
H 0.18 -0.90 -1.60
H 1.47 -3.24 -0.41
H 0.46 -3.24 -1.85
H -1.41 -2.78 -0.48
H -0.49 -2.71 0.86

22
transition state, 49.1 kcal/mol above the reactant
C -1.26 2.11 1.53
C -1.38 1.35 0.21
C -0.03 1.09 -0.47
C 0.90 0.21 0.34
C 1.93 -0.54 -0.24
N 1.92 -1.10 -1.44
C 0.49 -2.62 -0.88
N -0.41 -2.03 -0.11
H -2.24 2.34 1.94
H -0.72 1.53 2.28
H -0.72 3.05 1.38
H -1.88 0.40 0.39
H -2.01 1.92 -0.47
H 0.46 2.06 -0.65
H -0.21 0.65 -1.45
H 1.11 0.57 1.35
H 2.69 -0.93 0.44
H 1.23 -0.64 -2.02
H 1.28 -3.18 -0.40
H 0.30 -2.84 -1.92
H -1.17 -1.66 -0.67
H 0.13 -1.02 0.43

22
product, 14.9 kcal/mol relative to the reactant
C -1.05 2.28 1.56
C -1.30 1.33 0.40
C -0.02 0.90 -0.32
C 0.91 0.08 0.55
C 2.11 -0.48 -0.16
N 2.42 -0.37 -1.39
C -0.08 -2.93 -1.27
N -1.07 -2.46 -0.61
H -1.99 2.62 1.99
H -0.48 1.81 2.36
H -0.50 3.16 1.23
H -1.82 0.43 0.76
H -1.96 1.80 -0.32
H 0.50 1.79 -0.69
H -0.30 0.30 -1.19
H 1.28 0.67 1.40
H 2.79 -1.06 0.47
H 1.73 0.19 -1.88
H 0.84 -3.17 -0.75
H -0.10 -3.12 -2.35
H -1.86 -2.30 -1.23
H 0.36 -0.76 0.99

Bond lengths, start to saddle to product (Å; atoms in order): N6–C7 1.45, 2.16, 3.59; N8–H22 1.01, 1.27, 2.74; C4–H22 3.77, 1.45, 1.09


CCC=C=C(C)C(C)N → C=CN.CC#CCCC

24
reactant, positions in Å
C -0.44 -2.87 -1.86
C -1.42 -1.82 -1.35
C -0.90 -0.42 -1.57
C -0.61 0.41 -0.60
C -0.32 1.22 0.39
C -1.34 2.16 0.96
C 1.06 1.26 1.01
C 2.01 0.24 0.42
N 0.95 1.01 2.45
H -0.85 -3.87 -1.76
H -0.21 -2.71 -2.91
H 0.50 -2.83 -1.30
H -1.61 -1.97 -0.29
H -2.37 -1.93 -1.87
H -0.75 -0.11 -2.59
H -0.95 3.18 0.98
H -2.25 2.15 0.36
H -1.60 1.88 1.98
H 1.46 2.26 0.80
H 1.63 -0.77 0.59
H 2.14 0.39 -0.65
H 2.99 0.32 0.90
H 0.41 1.75 2.90
H 1.87 1.04 2.87

24
transition state, 58.9 kcal/mol above the reactant
C 0.17 -2.99 -1.43
C -0.85 -1.99 -0.92
C -0.47 -0.57 -1.30
C -1.11 0.51 -0.68
C -0.92 1.43 0.15
C -1.55 2.57 0.85
C 0.95 1.24 0.83
C 1.70 0.30 0.11
N 0.66 0.90 2.20
H -0.11 -4.01 -1.16
H 0.27 -2.94 -2.51
H 1.16 -2.80 -1.00
H -0.94 -2.04 0.16
H -1.83 -2.22 -1.34
H -0.28 -0.44 -2.37
H -0.87 3.41 0.92
H -2.44 2.89 0.32
H -1.85 2.29 1.86
H 1.14 2.28 0.60
H 0.65 -0.33 -0.76
H 2.35 0.65 -0.68
H 2.00 -0.61 0.62
H 0.07 1.59 2.64
H 1.52 0.84 2.74

24
product, 16.6 kcal/mol relative to the reactant
C -0.11 -2.66 -1.38
C -0.84 -1.46 -0.78
C -0.48 -0.16 -1.50
C -1.10 1.01 -0.89
C -1.62 1.95 -0.33
C -2.26 3.08 0.33
C 1.70 0.29 1.24
C 2.94 -0.02 0.85
N 1.00 -0.31 2.29
H -0.40 -3.58 -0.88
H -0.33 -2.77 -2.44
H 0.97 -2.54 -1.27
H -0.59 -1.36 0.27
H -1.92 -1.61 -0.84
H -0.79 -0.23 -2.55
H -1.57 3.92 0.42
H -3.13 3.42 -0.23
H -2.59 2.81 1.33
H 1.12 1.02 0.69
H 0.60 -0.04 -1.50
H 3.37 0.45 -0.02
H 3.53 -0.76 1.37
H 0.32 0.28 2.72
H 1.58 -0.78 2.96

Bond lengths, start to saddle to product (Å; atoms in order): C5–C7 1.52, 2.00, 4.03; C8–H20 1.09, 1.50, 3.31; C3–H20 3.34, 1.27, 1.09